Isomers, calculated energies in kJ/mol (electronic energies, gas phase; best shapes found; ±3 kJ/mol)

FC1=C(Br)CCC1(F)Cl  0
C=C/C(Br)=C(/F)C(F)Cl  89
F/C(Cl)=C(/F)C1(Br)CC1  135
FCCC(Br)=C=C(F)Cl  155
FC(=C1CC1)C(F)(Cl)Br  171

C[C@]1(O)C[C@H](N)OC(=O)[C@H]1F  0
C[C@](O)(CC(N)=O)[C@H](F)C=O  5
C[C@](O)(/C=C/N)[C@H](F)C(=O)O  46